Calculated reactions, lowest barriers found (electronic energies, gas phase; products apart; machine-learned potential)

{"reactant": "C#C[C@](C[C@@H](C)N)(OC)SC", "reactions_kcal_mol": [{"product": "C=C=C(CC(C)N)OC.C=S", "reaction_energy": 23, "barrier": 38, "error": 1}, {"product": "C=C=C(CC(C)N)SC.C=O", "reaction_energy": 5, "barrier": 46, "error": 1, "type": "loss of formaldehyde"}, {"product": "C#CC(/C=C/C)(OC)SC.N", "reaction_energy": 17, "barrier": 68, "error": 1, "type": "loss of ammonia"}, {"product": "C=C1[C@H]([C@@H](C)N)[C@@]1(OC)SC", "reaction_energy": 2, "barrier": 86, "error": 2}]}

---

{"reactant": "COCOCC1=NNC1", "reactions_kcal_mol": [{"product": "C=C(COCOC)N=N", "reaction_energy": -4, "barrier": 33, "error": 1, "type": "ring opening"}, {"product": "COCOCC1[CH-][NH+]=N1", "reaction_energy": 27, "barrier": 50, "error": 1, "type": "[1,2] hydrogen shift"}, {"product": "COCOCC1=[NH+][N-]C1", "reaction_energy": 28, "barrier": 69, "error": 1, "type": "[1,2] hydrogen shift"}]}

---

{"reactant": "CCC(F)(CN)NC", "reactions_kcal_mol": [{"product": "C/C=C(\\CN)NC.F", "reaction_energy": 19, "barrier": 39, "error": 1, "type": "loss of hydrogen fluoride"}, {"product": "CC/C(CN)=N\\C.F", "reaction_energy": 15, "barrier": 39, "error": 1, "type": "loss of hydrogen fluoride"}, {"product": "CC/C(CN)=N/C.F", "reaction_energy": 18, "barrier": 39, "error": 1, "type": "loss of hydrogen fluoride"}, {"product": "CC/C(=C\\N)NC.F", "reaction_energy": 18, "barrier": 75, "error": 1, "type": "loss of hydrogen fluoride"}, {"product": "C/C=C(\\F)CN.CN", "reaction_energy": 26, "barrier": 75, "error": 1, "type": "loss of methylamine"}, {"product": "CC/C(F)=C\\N.CN", "reaction_energy": 27, "barrier": 76, "error": 1, "type": "loss of methylamine"}, {"product": "CCC(=N)CN.CF", "reaction_energy": 21, "barrier": 94, "error": 1, "type": "loss of fluoromethane"}]}

---

{"reactant": "ON1CCC(S)=C1Cl", "reactions_kcal_mol": [{"product": "OC1(S)CCN=C1Cl", "reaction_energy": -40, "barrier": 37, "error": 1, "type": "[1,3] shift of a group"}, {"product": "O.SC1=CCN=C1Cl", "reaction_energy": -31, "barrier": 38, "error": 2, "type": "loss of water"}, {"product": "[O-][N+]1=C(Cl)C(S)CC1", "reaction_energy": -2, "barrier": 69, "error": 1, "type": "[1,4] hydrogen shift"}, {"product": "[O-]N1CCC(=[SH+])C1Cl", "reaction_energy": 29, "barrier": 73, "error": 2, "type": "[1,3] hydrogen shift"}, {"product": "C=C(S)/C(Cl)=N\\CO", "reaction_energy": -18, "barrier": 76, "error": 1}, {"product": "CC/C(S)=C(/Cl)N=O", "reaction_energy": 11, "barrier": 108, "error": 1}]}